Isomers, calculated energies in kcal/mol (gas phase, no zero-point energy; best shapes found; machine-learned potential, ±0.6 kcal/mol)

| isomer | energy |
|---|---|
| S=[SiH]/N=C1/CCN1 | 0.0 |
| C=CN=C=N[SiH2]S | 5.0 |
| S[SiH2]/N=C1/CC=N1 | 21.6 |

---

| isomer | energy |
|---|---|
| C/N=C1/[C@H](C)C(=N)[C@@H]1N | 0.0 |
| CN1[C@H]2[C@@H](N)C(=N)[C@]21C | 18.3 |
| C/N=C(\[CH-][NH3+])C(C)C#N | 25.3 |
| C=N[C@]12[C@H](C)[C@@]1(N)[C@@H]2N | 31.0 |

---

| isomer | energy |
|---|---|
| C#CC1=NC(S)=[SiH]C1=C | 0.0 |
| C#CC1=C2C[SiH]2C(=S)N1 | 9.9 |
| C#CC1=C2C[SiH]2C(S)=N1 | 20.8 |

---

| isomer | energy |
|---|---|
| C=NOC(C)NPN | 0.0 |
| CC1ONCN1PN | 3.2 |
| C=CN(CNO)PN | 13.1 |
| [CH2-]C1ONC[NH+]1PN | 75.8 |